[R]C(CC(=O)O)C(=O)O ([1,3] hydrogen shift): computed barriers against R (electronic energies, gas phase; closed-shell steps only; lowest routes found; ±0.02 eV)

R = propargyl: C#CCC(CC(=O)O)C(=O)O → C#CCC(CC(=O)O)=C(O)O

R,barrier / eV,reaction energy / eV
carboxymethyl,3.43,0.88
chloromethyl,3.38,0.96
oxiranyl,3.40,0.82
dimethylamino,3.43,0.88
propargyl,3.46,0.89